Loss of ammonia, calculated (electronic energies, gas phase; relative to separate molecules; products apart, ions in contact; closed-shell steps only)

barrier, reaction energy in kcal/mol
- C=C1C[C@@H](C)[C@]1(C)N → C=C1CC(C)=C1C.N: 75.0 ± 0.6, 14.2 ± 0.6
- CC(N)OC[SiH3] → C=COC[SiH3].N: 77.5 ± 0.4, 19.7 ± 0.4
- CC#C[C@@H]1CC[C@H](N)C1 → CC#CC1C=CCC1.N: 70.9 ± 0.6, 14.3 ± 0.6
- CC1C(S)=C1Cl.N=CC(=O)ON → CC1=C(Cl)C1=[SH+].N.N=CC(=O)[O-]: 58.2 ± 2.2, -28.6 ± 0.8
- CC(C)(O)N(CCN)CCO → C=CN(CCO)C(C)(C)O.N: 82.0 ± 0.8, 13.6 ± 0.8
- C[C@@H]1CC[C@@](N)(O)[Si@H]1CO → C[C@@H]1CCC(=O)[Si@H]1CO.N: 39.6 ± 0.7, 7.5 ± 0.7
- CN1CC[C@@H](Cl)[C@]1(N)O → CN1CCC(Cl)C1=O.N: 39.8 ± 0.6, -5.4 ± 0.6
- C[C@@H]1CCN[C@H]1N → CC1C=NCC1.N: 59.6 ± 0.5, 9.0 ± 0.5
- CC(CP)SCN → CC1CPCS1.N: 67.3 ± 2.1, -11.3 ± 0.5
- C=C(SC)[C@@H](C)[C@H](N)O → C=C(SC)C(C)C=O.N: 43.9 ± 0.6, 10.7 ± 0.6
- CN1SCCC1(N)O → CN1SCCC1=O.N: 36.1 ± 0.6, -4.0 ± 0.6
- C/C=C(\CN)P(C)C → C=CC(=C)P(C)C.N: 47.5 ± 0.6, 11.8 ± 0.6